Computed reactions, easiest found (gas phase, no zero-point energy; reactants and products apart; closed-shell steps only)

reaction, reaction energy, barrier (kcal/mol)
C=C=CC=C(C)C>>C=C/C=C\C(=C)C  -10.5 ± 0.3  31.8 ± 0.3
C=C=CC=C(C)C>>C=C1C=CC1(C)C  -1.3 ± 0.3  40.8 ± 0.3
C=C=CC=C(C)C>>C#C/C=C\C(C)C  +3.4 ± 0.3  54.1 ± 0.3
C=C=CC=C(C)C>>C=C(C)C1C=C1C  +20.1 ± 0.3  56.1 ± 0.4
C=C=CC=C(C)C>>C#C/C=C/C(C)C  +3.8 ± 0.3  83.8 ± 0.3
CCC(O)(CC)C(C)N>>CCC(CC)=C(C)N.O  +10.6 ± 0.6  70.8 ± 0.6
CCC(O)(CC)C(C)N>>CCC(=O)C(C)CC.N  +1.4 ± 0.6  74.5 ± 0.6
CCC(O)(CC)C(C)N>>C.CCC(O)(C=N)CC  +12.8 ± 0.6  86.0 ± 2.1
CCC(O)(CC)C(C)N>>CC.CCC(=O)C(C)N  +9.3 ± 0.6  86.2 ± 0.6
O=NC1OCC=C1CBr>>O=NC1COC=C1CBr  -1.6 ± 0.7  24.9 ± 2.1
O=NC1OCC=C1CBr>>ON1[C@@H]2OC=C[C@@]21CBr  +5.5 ± 0.7  39.3 ± 0.7
O=NC1OCC=C1CBr>>[O-][N+]1=COCC=C1CBr  -0.2 ± 0.6  45.9 ± 0.6
O=NC1OCC=C1CBr>>O/N=C1/OCC=C1CBr  -21.7 ± 0.6  60.6 ± 0.7
O=NC1OCC=C1CBr>>Br.C=C1C=COC1N=O  +15.0 ± 0.6  60.8 ± 0.6
O=C(Cl)C1CC=CP1>>O=C(Cl)C1C=CC=P1.[H][H]  +28.6 ± 0.6  50.4 ± 0.6
O=C(Cl)C1CC=CP1>>P=CC1CC=C(Cl)O1  +33.3 ± 0.6  59.5 ± 0.6
O=C(Cl)C1CC=CP1>>[OH+]=C(Cl)C1CC=C[P-]1  +55.6 ± 2.1  60.2 ± 2.1
O=C(Cl)C1CC=CP1>>Cl[C@@H]1O[C@H]2C=P[C@@H]1C2  +15.3 ± 0.6  60.6 ± 0.7
O=C(Cl)C1CC=CP1>>O=CC1CC=CP1Cl  -10.5 ± 0.6  64.8 ± 0.6
O=C(Cl)C1CC=CP1>>O/C(Cl)=C1/CC=CP1  +16.2 ± 0.6  71.4 ± 0.6
CC(C)NSC(C)(N)SC=O>>CC(C)[NH+]([S-])C=O.CC(N)=S  +19.7 ± 0.8  26.5 ± 0.8
CC(C)NSC(C)(N)SC=O>>CC(C)N1S[C@@](C)(N)S[C@@H]1O  -1.4 ± 0.8  39.1 ± 0.8
CC(C)NSC(C)(N)SC=O>>CC(C)NS[C@@]1(C)N[C@H](O)S1  +6.7 ± 0.8  47.9 ± 0.8
CC(C)NSC(C)(N)SC=O>>CC(C)NSSC(C)(N)C=O  -5.5 ± 0.8  55.9 ± 0.8
C#C[SiH2]N.CN1BC1N>>C#C[SiH](N)[N+]1(C)[BH2-]C1N  -41.6 ± 0.6  5.6 ± 0.6
C#C[SiH2]N.CN1BC1N>>C=C([SiH2]N)B1C(N)N1C  -40.6 ± 0.6  44.8 ± 0.7
C#C[SiH2]N.CN1BC1N>>CN1B(/C=C\[SiH2]N)C1N  -39.8 ± 0.6  50.2 ± 0.6
C[C@@H]1[C@H]2PN12>>C/C=C/N=P  -18.0 ± 0.3  32.8 ± 0.4
C[C@@H]1[C@H]2PN12>>CC1C=[N+]1[PH-]  +23.6 ± 0.3  43.2 ± 2.0
C[C@@H]1[C@H]2PN12>>C/C=N/C=P  -16.5 ± 0.4  47.3 ± 2.0
C[C@@H]1[C@H]2PN12>>CC1[C-]2P[NH+]21  +41.1 ± 0.4  51.2 ± 0.4
C[C@@H]1[C@H]2PN12>>C=CNC=P  -16.4 ± 0.4  67.8 ± 0.4
C[C@@H]1[C@H]2PN12>>C=CC1NP1  -13.0 ± 0.4  69.7 ± 0.4
CC1=C(S)OCSC1(C)O>>CC(=C=S)C(C)(O)SCO  +12.3 ± 0.7  42.1 ± 0.7
CC1=C(S)OCSC1(C)O>>CC1=C([S-])[OH+]CSC1(C)O  +39.6 ± 0.7  42.4 ± 0.7
CC1=C(S)OCSC1(C)O>>C[C@@H]1C(=S)OCS[C@@]1(C)O  -6.5 ± 0.7  54.8 ± 0.7
CC1=C(S)OCSC1(C)O>>CC1=C(C)C(=S)OCS1.O  -0.4 ± 0.7  55.1 ± 0.7
CC1=C(S)OCSC1(C)O>>C=S.CC(=O)C(C)C(=O)S  +9.5 ± 0.7  63.9 ± 0.7
CC1=C(S)OCSC1(C)O>>C.CC1=C(S)OCSC1=O  0.0 ± 0.7  85.8 ± 0.7
C=C(C)N(Br)ON>>C/C(CBr)=N/ON  -29.2 ± 0.5  24.1 ± 2.1
C=C(F)/C(F)=C\NO>>C/C(F)=C(F)\C=N\O  -12.7 ± 0.6  24.4 ± 0.6
C=C(F)/C(F)=C\NO>>C=C=C(F)/C=N/O.F  +15.3 ± 0.6  46.4 ± 0.6
C=C(F)/C(F)=C\NO>>N=C/C(F)=C(/F)CO  -35.0 ± 0.6  48.8 ± 0.6
C=C(F)/C(F)=C\NO>>ONC1CC(F)=C1F  +8.8 ± 0.6  50.6 ± 0.6
C=C(F)/C(F)=C\NO>>[O-]/[NH+]=C\[C@@]1(F)C[C@@H]1F  +11.4 ± 0.6  56.3 ± 2.1
CC(=O)[C@@H]1OC[C@@H]1O>>C/C(O)=C/OCC=O  +0.1 ± 0.3  30.2 ± 0.3
CC(=O)[C@@H]1OC[C@@H]1O>>C/C(O)=C\OCC=O  +5.9 ± 0.3  38.0 ± 0.3
CC(=O)[C@@H]1OC[C@@H]1O>>C[C@@]1(O)O[C@H]2CO[C@H]21  +15.6 ± 0.3  50.9 ± 0.3
CC(=O)[C@@H]1OC[C@@H]1O>>C=O.CC(=O)/C=C\O  -3.1 ± 0.3  58.4 ± 2.0
CC(=O)[C@@H]1OC[C@@H]1O>>C=CO.CC(=O)C=O  +7.0 ± 0.3  64.4 ± 0.3
CC(=O)[C@@H]1OC[C@@H]1O>>C/C(O)=C1\OCC1O  +11.4 ± 0.3  71.4 ± 0.3
CC[C@@]1(O)C[C@H](C)S1>>CCC(=O)CC(C)S  -6.0 ± 0.6  37.9 ± 0.6
CC[C@@]1(O)C[C@H](C)S1>>CCC(=O)SC(C)C  -13.4 ± 0.6  82.7 ± 0.6